[4+2] cycloaddition, calculated (electronic energies, gas phase; relative to separate molecules; ±0.8 kcal/mol)

(barrier, reaction energy; kcal/mol)
CSN=C=O.PC(=S)C1=CN1 | CSN1C(=O)SC(P)=C2NC21 | 15.8 | -49.8
C=NC(=C)OO.O=CSC1=NC1 | O=CSC12CC(OO)=NCN1C2 | 18.6 | -62.5
C=NC1=C(O)C1.CNSC#N | CNSC1=NCN=C2CC21O | 25.2 | -25.4
C1=CC2CN2S1.C=NC#CNN | NNC1=C=NC[C@@H]2SN3C[C@@H]3[C@H]12 | 25.6 | -26.2
C/C(S)=N\C#N.CC(=S)/C=N/Cl | C[C@]1(/C=N/Cl)N=C=N[C@@](C)(S)S1 | 28.0 | 9.7
CC1C=CC1=S.O=C1N2CC12S | C[C@@H]1C2=C[C@@H]1O[C@]1(S2)N2C[C@]21S | 39.2 | 30.8